Isomers by computed energy, eV (electronic energies, gas phase; best shapes found; from a machine-learned potential)

| isomer | energy |
|---|---|
| CNOC(=O)CNN | 0.00 |
| CN[NH+](N)/C=C(\[O-])O | 0.35 ± 0.03 |
| CNO/C(O)=C\NN | 1.11 ± 0.02 |

---

| isomer | energy |
|---|---|
| C#CCC(CC=O)OC | 0.00 |
| COC1C=C=COCC1 | 0.65 ± 0.02 |
| CO[C@@H]1C=C=C[C@H](O)C1 | 0.75 ± 0.02 |
| CO[C@@H]1C=C=C[C@@H](O)C1 | 0.79 ± 0.02 |

---

| isomer | energy |
|---|---|
| CC(O)CC(C)[B-](C)(S)C#[O+] | 0.00 |
| CB(C(O)=S)[C@@H](C)C[C@H](C)O | 0.71 ± 0.03 |
| CB(C(=O)S)[C@@H](C)C[C@H](C)O | 0.78 ± 0.03 |

---

| isomer | energy |
|---|---|
| C/N=C(/C)C(Cl)C(C)=S | 0.00 |
| C=C(NC)/C(Cl)=C(\C)S | 0.02 ± 0.03 |
| C=C(NC)C(Cl)C(C)=S | 0.03 ± 0.03 |
| C=C(S)C(Cl)/C(C)=N/C | 0.08 ± 0.03 |
| C/[NH+]=C1/C[C@@](C)([S-])[C@@H]1Cl | 1.74 ± 0.03 |

---

| isomer | energy |
|---|---|
| CP(C)OCCCCC=O | 0.00 |
| CP(C)C(CC=O)CCO | 0.48 ± 0.03 |
| CP(C)C(/C=C/O)CCO | 0.79 ± 0.03 |

---

| isomer | energy |
|---|---|
| C=C(Br)C(O)Br | 0.00 |
| OC/C(Br)=C\Br | 0.22 ± 0.02 |
| BrCC1(Br)CO1 | 0.56 ± 0.02 |